Loss of hydrogen sulfide: 12 computed examples (gas phase, electronic energies; products apart; closed-shell steps only)

barrier, reaction energy in kJ/mol
CCCOCC(O)S → CCCO/C=C\O.S: 258 ± 2, 75 ± 2
O=C(S)C(Cl)C/N=C(/O)S → O=C=NCC(Cl)C(=O)S.S: 181 ± 3, 13 ± 3
CC(Cl)OC/C=C/SS → CC(Cl)O/C=C\C=S.S: 288 ± 3, 72 ± 3
CC(C)=C(C)CS → C=C(C)C(=C)C.S: 219 ± 2, 71 ± 2
CC[C@@H](S)[C@H](C)[C@H](C)Cl → C/C=C\[C@H](C)[C@H](C)Cl.S: 279 ± 3, 83 ± 3
CN/N=C/CS → C=C/N=N/C.S: 230 ± 9, 81 ± 2
CN1C=CNC1(F)S → Cn1ccnc1F.S: 118 ± 3, -10 ± 3
C/C=C(\NO)C(O)S → C/C=C(/C=O)NO.S: 190 ± 2, 32 ± 2
C=C(Br)C(=C)C(=N)S → C=C(Br)C(=C)C#N.S: 239 ± 2, 21 ± 2
C[C@@H](CS)C(C)(C)[C@@H](O)S → CC(CS)C(C)(C)C=O.S: 197 ± 3, 35 ± 3
CCOC(/C=C(/C)S)CF → C=C=CC(CF)OCC.S: 355 ± 3, 148 ± 3
COC(C)(C)NCS → CC1(C)NCCO1.S: 314 ± 2, 1 ± 2